Isomers, calculated energies in kJ/mol (electronic energies, gas phase; best shapes found)

C=C/C(O)=C(\CC)ON < C/C=C(O)\C(=C/C)ON < C/C=C(/O)C1(ON)CC1
0, 6 ± 3, 43 ± 3

CCC(CC)C(N)C(=N)O < CC[C@@H](CN)[C@@H](C)C(=N)O < CC[C@@H]1[C@@H](C)[C@](N)(O)[C@@H]1N
0, 9 ± 3, 47 ± 3

C=C1OCC(=O)OC1=S < O=C1COC2=C(O1)SC2 < O=C1COC(=C=S)CO1 < C=C1OC=C(O)OC1=S < C=C(OC=C=O)C(=O)S < C#CC(=S)OC(=O)CO < O=C1CO[C@@]23C[C@@]2(O1)S3
0, 63 ± 3, 74 ± 3, 83 ± 3, 107 ± 3, 118 ± 3, 176 ± 3

C#CC1=C(C)C(=O)CS1 < C=C=C1SCC(=O)C1=C < C=C=C1[S+]=CC([O-])=C1C < C#CC1=[S+]C=C([O-])C1C < C#CC(=S)/C(C)=C1\CO1
0, 37 ± 3, 121 ± 9, 128 ± 3, 223 ± 3

O=C1NC(F)CO1 < OC1=NC(F)CO1 < O=C=NC(F)CO < O=C=NC(O)CF < O=C(F)/N=C/CO < O=C/N=C(/F)CO
0, 68 ± 2, 73 ± 2, 77 ± 2, 95 ± 2, 122 ± 2

CC(=O)/C(=C\O)CCl < C/C(O)=C(/C=O)CCl < CC(=O)C(C=O)CCl < C=C(O)/C(=C\O)CCl < C/C(O)=C1\[C@@H](O)[C@@H]1Cl
0, 4 ± 2, 26 ± 2, 71 ± 2, 177 ± 2